Computed reactions, easiest found (gas phase, electronic energies; products apart; closed-shell steps only; ±0.6 kcal/mol)

Reactant: O=CN(CCF)CCCl
Product: C=CCl.O/C=N/CCF
Barrier: 64 kcal/mol
Reaction energy: +33 kcal/mol

Reactant: O=CN(CCF)CCCl
Product: C=CN(C=O)CCCl.F
Barrier: 64 kcal/mol
Reaction energy: +9 kcal/mol

Reactant: O=CN(CCF)CCCl
Product: C=CF.O/C=N/CCCl
Barrier: 71 kcal/mol
Reaction energy: +31 kcal/mol

Reactant: O=CN(CCF)CCCl
Product: C=CCl.O/C=N\CCF
Barrier: 79 kcal/mol
Reaction energy: +35 kcal/mol

Reactant: O=CN(CCF)CCCl
Product: C=CF.O/C=N\CCCl
Barrier: 83 kcal/mol
Reaction energy: +34 kcal/mol

Reactant: O=CN(CCF)CCCl
Product: C=CCl.O=CNCCF
Barrier: 86 kcal/mol
Reaction energy: +21 kcal/mol

Reactant: O=CN(CCF)CCCl
Product: FCCNCCCl.[C-]#[O+]
Barrier: 86 kcal/mol
Reaction energy: +16 kcal/mol

Reactant: O=CN(CCF)CCCl
Product: C=CF.O=CNCCCl
Barrier: 95 kcal/mol
Reaction energy: +19 kcal/mol